Loss of hydrogen bromide: 6 computed examples (electronic energies, gas phase; products apart; closed-shell steps only; from a machine-learned potential)

barrier, reaction energy in kcal/mol
CC1(Br)CCCCO1>>Br.C=C1CCCCO1  31.7 ± 0.6  +26.3 ± 0.6
N=C(Br)C(N)CN>>Br.N#CC(N)CN  32.4 ± 0.5  +5.6 ± 0.5
NCO[C@H]1CC=C[C@@H]1Br>>Br.NCOC1C=CC=C1  40.8 ± 0.6  +25.0 ± 0.7
C#CO[C@H](Br)[C@@H](C)N>>Br.C#CO/C=C(/C)N  52.6 ± 0.6  +16.2 ± 0.6
CCC(F)(Cl)Br>>Br.C/C=C(/F)Cl  54.0 ± 0.4  +19.9 ± 0.5
CCC(F)(Cl)Br>>Br.FC1(Cl)CC1  86.2 ± 2.0  +29.5 ± 0.5